Easiest reactions found, calculated (gas phase, electronic energies; relative to separate molecules; products in contact; machine-learned potential, ±3 kJ/mol)

reaction, barrier, reaction energy (kJ/mol)
N.S=C=NCC1CCC1>>N/C(S)=N\CC1CCC1,163,-9
N.S=C=NCC1CCC1>>N#C[S-].[NH3+]CC1CCC1,271,+3
N.S=C=NCC1CCC1>>NS/C=N/CC1CCC1,290,+45
C#CNCC=C.N[C@H]1[C@H]2CCN12>>C#CNCCCN[C@H]1[C@H]2CCN12,220,-77